[1,3] hydrogen shift, calculated barrier and reaction energy (gas phase, electronic energies; closed-shell steps only)

(barrier, reaction energy; kcal/mol)
S=CNS>>S/C=N/S  36.6 ± 0.3  7.0 ± 0.3
CCC(C)(CN)C(N)=O>>CCC(C)(CN)C(=N)O  47.2 ± 0.6  14.8 ± 0.6
CC(C)(CN)C(=O)C(N)=O>>CC(C)(CN)C(=O)C(=N)O  49.3 ± 0.7  14.7 ± 0.7
C#CC(O)C(=O)BC>>C#C/C(O)=C(\O)BC  64.1 ± 0.6  -5.5 ± 0.6
C=C(/C(O)=C/C)C(N)CO>>C=C(C(=O)CC)C(N)CO  64.2 ± 0.7  -8.0 ± 0.7
CC1(F)C=C(O)CN1>>CC1(F)CC(=O)CN1  65.4 ± 0.6  -12.0 ± 0.6
C[C@H]1C(=N)[C@@H]2O[C@@H]2C1=O>>C[C@@H]1C(=O)[C@H]2OC2=C1N  72.2 ± 0.6  51.6 ± 0.6
C=C(C)C(C)/C(F)=N/C>>C=C(C)/C(C)=C(/F)NC  72.6 ± 0.6  7.9 ± 0.6
C/[O+]=C(/C)OC(C)=O>>C=C(O)O/C(C)=[O+]\C  83.5 ± 0.4  19.9 ± 0.3
C[C@H]1OCC(=O)[C@H]1F>>CC1OCC(O)=C1F  87.9 ± 0.6  10.1 ± 0.6